Calculated relative energies of isomers, eV (gas phase, no zero-point energy; best shapes found; machine-learned potential, ±0.03 eV)

CC(C)(C)CC=C=O < CC(C)(C)CC#CO < CC(C)(C)/C=C\[C]O
0.00, 1.27, 2.21

C#CC1=NCNCC1C < C#C/C(N=C)=C(\C)CN < C#C[C@]12C[C@H]1CNCN2 < C#C/C(CC)=N/CN=C
0.00, 0.57, 0.74, 0.86